Substituent effects on [R]C(C=C)NC=C, computed (electronic energies, gas phase; closed-shell steps only; lowest routes found; ±0.6 kcal/mol)

R = cyclobutyl: C=CNC(C=C)C1CCC1 → C/C=C/C1CCC1.C=C=N

barrier, kcal/mol
C=CNC(C=C)[Si](C)(C)C → C/C=C/[Si](C)(C)C.C=C=N: 60
C=CNC(C=C)B(O)O → C/C=C/B(O)O.C=C=N: 63
C=CNC(C=C)C(=C)C → C=C(C)/C=C/C.C=C=N: 61
C=CNC(C=C)C1CCC1 → C/C=C/C1CCC1.C=C=N: 61
C=CNC(C=C)C(F)(F)F → C/C=C/C(F)(F)F.C=C=N: 63
C=CNC(C=C)S(C)=O → C/C=C/S(C)=O.C=C=N: 67
C=CNC(C)C=C → C/C=C/C.C=C=N: 61
C=CNC(C=C)c1ccc(N)cc1 → C/C=C/c1ccc(N)cc1.C=C=N: 61
C=CNC(C=C)Oc1ccccc1 → C/C=C/Oc1ccccc1.C=C=N: 61
C=CNC(C=C)NC(C)=O → C/C=C/NC(C)=O.C=C=N: 60
C=CNC(C=C)C(F)F → C/C=C/C(F)F.C=C=N: 63
C=CCNC=C → C=C=N.C=CC: 64
C=CNC([SiH3])C=C → C/C=C/[SiH3].C=C=N: 60
C=CNC(C=C)CC → C/C=C/CC.C=C=N: 64
C=CNC(C=C)c1ccc(F)cc1 → C/C=C/c1ccc(F)cc1.C=C=N: 61
C=CNC(C=C)S(C)(=O)=O → C/C=C/S(C)(=O)=O.C=C=N: 67
C=CNC(O)C=C → C/C=C/O.C=C=N: 66
C=CNC(C=C)CF → C/C=C/CF.C=C=N: 65
C=CNC(C=C)c1cccs1 → C/C=C/c1cccs1.C=C=N: 62
C=CNC(C=C)C(C)(C)C → C/C=C/C(C)(C)C.C=C=N: 61
C=CNC(C=C)C=O → C/C=C/C=O.C=C=N: 63
C=CNC(C=C)CCO → C/C=C/CCO.C=C=N: 60
C=CNC(C=C)SC → C/C=C/SC.C=C=N: 65
C=CNC(N)C=C → C/C=C/N.C=C=N: 60